Calculated reactions, lowest barriers found (gas phase, electronic energies; ±0.5 kcal/mol)

{"reactant": "NB/N=N/C#CS", "reactions_kcal_mol": [{"product": "NBNN=C=C=S", "barrier": 36.3, "reaction_energy": -26.3, "type": "[1,5] hydrogen shift"}]}